Loss of water, calculated barrier (electronic energies, gas phase; closed-shell steps only)

barrier in kcal/mol
CC[C@@H](CN)[C@@](C)(N)O → CCC(CN)C(C)=N.O: 56.7 ± 0.7
CCOC(O)(O)C(C)O → CCOC(=O)C(C)O.O: 39.2 ± 0.4
C[C@@H](N)C[C@H](C)C(=N)O → C[C@@H]1C[C@H](C)C(=N)N1.O: 47.4 ± 0.6
CC1C(=N)CCN1O → CC1N=CCC1=N.O: 58.8 ± 0.6
C[C@@H](Cl)[C@](O)(N=O)N(C)O → C=N[C@@](O)(N=O)[C@@H](C)Cl.O: 62.7 ± 0.7
CCCCC(=N)O → CCCC=C=N.O: 87.5 ± 0.5
C[C@@]1(O)CCCO[C@@]1(C)Cl → C=C1CCCOC1(C)Cl.O: 70.2 ± 0.7
C=C=C1NCCC1O → C=C=C1C=CCN1.O: 68.9 ± 0.6
C/C(=C(/[O-])O)c1ccc(N)cc1 → Nc1ccc(C2=C([O-])C2)cc1.O: 58.8 ± 0.8
C/N=C1/[C@@H](N)CO[C@]1(N)O → C/N=C1\C(=N)OCC1N.O: 46.6 ± 0.7
C=CC(O)(B(N)N=C)C(=C)C → C=C=C(B(N)N=C)C(=C)C.O: 81.7 ± 0.8
CC[C@@H]1OC=N[C@H]1O → CCc1cnco1.O: 66.2 ± 0.6
C[C@@H]1C[C@@H](CN)N1O → CC1=NC(CN)C1.O: 62.1 ± 0.6
C/N=C/[C@@]1(C)C[C@]1(C)O → C/N=C/C1(C)C=C1C.O: 80.8 ± 0.6
CC1C(=N)CCN1O → CC1=NCCC1=N.O: 69.5 ± 0.6
CC/N=C/C(NO)SC → CC/N=C/C(=N)SC.O: 56.6 ± 0.6
CCC(O)(F)CF → C/C=C(/F)CF.O: 84.3 ± 0.5
OC1CNSC1 → C1=CNSC1.O: 74.4 ± 0.4
OC1CNSC1 → C1=CSNC1.O: 70.3 ± 0.4
CCC(C)C(=S)C(O)O → CCC(C)C(=S)C=O.O: 44.7 ± 0.6
CCOC(O)(O)C(C)O → C=CC(O)(O)OCC.O: 75.0 ± 0.4